Loss of ethane, calculated barrier and reaction energy (gas phase, no zero-point energy; products apart; closed-shell steps only; from a machine-learned potential, ±0.7 kcal/mol)

(barrier, reaction energy; kcal/mol)
CCC(C)(C)/N=C/N(O)[SiH3]>>C=C(C)/N=C/N(O)[SiH3].CC  113  19
CCB1C(=C=N)C1(C)CC>>CC.CCB1C(C)=C1C#N  75  -15
CCC(N)(C[SiH2]CN)OC>>CC.COC(=N)C[SiH2]CN  95  6
CCC(N)/C=C(/O)S>>CC.N/C=C/C(O)=S  53  -3
CCC(N)CCC(C)=S>>CC.CC(=S)CCC=N  103  19
CCC(=N)CCCN>>CC.N#CCCCN  100  4
CCC(=O)CC(CC)CCF>>CC.CCC(C=C=O)CCF  91  28
CCC(N)CCC(C)=S>>CC.CC(=S)C/C=C/N  112  19
CC/C(C)=N\CCO>>CC.CC1=NCCO1  87  0
CCC(C)(N)C(=C=O)COC>>CC.COCC(=C=O)C(C)=N  102  11
CCC(N)(CC)C[SiH3]>>CC.CCC(=N)C[SiH3]  100  13
CCC(=O)CC(CC)CCF>>CC.CCC(=O)/C=C/CCF  98  21